Computed activation energies (electronic energies, gas phase; from a machine-learned potential, ±2 kJ/mol)

reaction, barrier (kJ/mol)
C[C@](O)(N=N)[C@H](N)F>>C[C-]([OH2+])C(N)F.N#N,167
C[C@](O)(N=N)[C@H](N)F>>C/C(O)=N/N.N=CF,206
C[C@](O)(N=N)[C@H](N)F>>CC(O)(C=N)N=N.F,214